Computed reactions, easiest found (gas phase, no zero-point energy; reactants and products apart; closed-shell steps only; machine-learned potential)

product, barrier, reaction energy (kcal/mol)

CC(=S)OCc1cccs1
CC(=O)SCc1cccs1	41 ± 1	-13 ± 1
CC=S.O=Cc1cccs1	65 ± 1	19 ± 1
C=O.CC(=S)c1cccs1	75 ± 1	20 ± 1
C=C=S.OCc1cccs1	79 ± 1	35 ± 1
C=C=CC(=S)COC(C)=S	109 ± 1	46 ± 1

BO.C=C(C)CO
CC(CO)CBO	13 ± 1	-31 ± 1
CC1(CO)C[BH2-][OH+]1	30 ± 1	15 ± 1
C/C(=C/BO)CO.[H][H]	41 ± 1	-1 ± 1
BOC(C)(C)CO	54 ± 1	-16 ± 1

CC(=O)O.OCC1CC1
CC(=O)C1(CO)CC1.O	75 ± 1	4 ± 1
CC(O)(O)[C@H]1C[C@H]1CO	79 ± 1	-2 ± 1

CC#CCC(=S)OCCl
Cc1ccc(OCCl)s1	55 ± 1	-35 ± 1
CC1=C=CC(OCCl)S1	63 ± 1	35 ± 1
C=C=C1COC(=S)C1.Cl	64 ± 1	1 ± 1

CC(=O)CC(=S)OCc1cccs1
CC(=O)CC=S.O=Cc1cccs1	65 ± 1	19 ± 1
CC(=O)CC(=S)OCC=C=CC=S	106 ± 1	48 ± 1

OCC1CCC1.c1ccncc1
C1=CNC(OCC2CCC2)C=C1	45 ± 1	8 ± 1

Cc1ccc(CC(=S)OCCN)cc1
Cc1ccc(C=C=S)cc1.NCCO	83 ± 1	30 ± 1
CC1=CC/C(=C\C(=S)OCCN)C=C1	92 ± 1	26 ± 1
C=N.COC(=S)Cc1ccc(C)cc1	110 ± 1	25 ± 1

Br[C@H]1NOC[C@]12CO2
Br.C1=NOCC12CO2	25 ± 1	5 ± 1
OCC1=CONC1Br	69 ± 1	-19 ± 1
C=O.N/C(Br)=C1\CO1	70 ± 1	7 ± 1

C=CCO.CN=[N+]=[N-]
CN1CC(CO)N=N1	18 ± 1	-30 ± 1
CN1N=NCC1CO	19 ± 1	-31 ± 1

CSC1(C)NCOCS1
CS/C(C)=N\COCS	37 ± 1	9 ± 1
C=C(NCOCS)SC	40 ± 1	13 ± 1
C=O.C=[NH+]C(C)([S-])SC	42 ± 1	47 ± 1
CC1=NCOCS1.CS	43 ± 1	10 ± 1
C.CSC1=NCOCS1	102 ± 1	7 ± 1

C=CC(C)(N)CCC=N
C=C[C@]1(C)CC[C@H](N)N1	44 ± 1	-10 ± 1
C=C/C(C)=C/CC=N.N	72 ± 1	10 ± 1
C[C@H]1N[C@@]1(C)CCC=N	83 ± 2	7 ± 1
C=CC(C)=N.CCC=N	101 ± 1	12 ± 1
C=C.CC(=N)CCC=N	101 ± 1	15 ± 1
C#N.C=CC(C)(N)CC	101 ± 1	8 ± 1

C1=CCC=C1.CO
COC1C=CCC1	50 ± 1	-12 ± 1